Computed reactions, easiest found (gas phase, electronic energies; reactants and products apart; machine-learned potential, ±3 kJ/mol)

Reactions of C1=NPCC1.O/C=N\C1CS1
→ O[C@@H](/N=C1/CS1)[C@@H]1CCPN1: barrier 154 kJ/mol, energy change -53 kJ/mol  (addition)
→ C=NC1CS1.OP1CCC=N1: barrier 253 kJ/mol, energy change -53 kJ/mol